Calculated reaction path (gas phase, no zero-point energy; ±0.7 kcal/mol)

C=C1P[C@H](O)OC[C@]1(C)F → CC(=P)C(C)(F)COC=O

20
reactant, positions in Å
C 1.498 -1.556 0.537
C 0.593 -0.816 -0.110
P 0.889 0.021 -1.705
C 0.573 1.722 -0.966
O 1.509 2.120 -0.013
O -0.756 1.720 -0.476
C -0.959 0.947 0.692
C -0.785 -0.555 0.446
C -1.888 -1.119 -0.424
F -0.892 -1.149 1.704
H 1.251 -2.043 1.469
H 2.490 -1.703 0.132
H 2.299 0.042 -1.614
H 0.576 2.478 -1.745
H 1.803 1.344 0.478
H -1.980 1.144 1.010
H -0.276 1.253 1.488
H -1.930 -0.587 -1.372
H -1.716 -2.176 -0.617
H -2.841 -0.996 0.088

20
transition state, 32 kcal/mol above the reactant
C 1.646 -0.794 0.658
C 0.565 -0.794 -0.240
P 0.742 -0.235 -1.881
C 0.637 1.729 -0.728
O 1.536 1.749 0.176
O -0.704 1.716 -0.376
C -0.993 0.867 0.714
C -0.820 -0.625 0.338
C -1.939 -1.123 -0.548
F -0.902 -1.305 1.553
H 1.461 -1.094 1.682
H 2.624 -1.046 0.264
H 2.159 -0.267 -1.882
H 0.779 2.353 -1.605
H 1.682 0.546 0.608
H -2.028 1.053 0.989
H -0.340 1.079 1.564
H -1.994 -0.523 -1.455
H -1.775 -2.162 -0.822
H -2.880 -1.035 -0.010

20
product, -7 kcal/mol relative to the reactant
C 1.709 -0.949 0.717
C 0.618 -0.851 -0.309
P 0.828 -0.959 -1.973
C 0.356 2.450 -0.526
O 1.308 2.384 0.197
O -0.803 1.791 -0.372
C -0.879 0.885 0.731
C -0.763 -0.562 0.243
C -1.911 -0.923 -0.672
F -0.924 -1.313 1.419
H 1.457 -1.695 1.469
H 2.655 -1.212 0.254
H 2.233 -1.141 -1.941
H 0.293 3.074 -1.420
H 1.833 0.010 1.226
H -1.860 1.021 1.180
H -0.102 1.107 1.457
H -1.890 -0.309 -1.570
H -1.851 -1.970 -0.958
H -2.850 -0.746 -0.149

Changing bonds at start, saddle and product (Å; atoms numbered as listed): P3–C4 1.88, 2.28, 3.73; O5–H15 0.96, 1.29, 2.64; C1–H15 2.92, 1.34, 1.09